Substituent effects on [R]C#C with ozone ([3+2] cycloaddition), calculated (gas phase, electronic energies; relative to separate molecules; lowest routes found; machine-learned potential)

R = cyclopropyl: C#CC1CC1.O=[O+][O-] → C1=C(C2CC2)OOO1

barrier, kcal/mol
C#CC(C)(C)C.O=[O+][O-] → CC(C)(C)C1=COOO1: 7.0 ± 0.5
C#CC1CC1.O=[O+][O-] → C1=C(C2CC2)OOO1: 7.3 ± 0.3
C#CCC#N.O=[O+][O-] → N#CCC1=COOO1: 7.9 ± 0.6
C#CC=C.O=[O+][O-] → C=CC1=COOO1: 8.0 ± 0.8
C#Cc1ccccc1.O=[O+][O-] → C1=C(c2ccccc2)OOO1: 8.2 ± 0.5
C#Cc1ccc(C(F)(F)F)cc1.O=[O+][O-] → FC(F)(F)c1ccc(C2=COOO2)cc1: 8.5 ± 1.1
C#Cc1ccc(C#N)cc1.O=[O+][O-] → N#Cc1ccc(C2=COOO2)cc1: 8.7 ± 0.9
C#CC(=O)O.O=[O+][O-] → O=C(O)C1=COOO1: 8.7 ± 0.3
C#CBr.O=[O+][O-] → BrC1=COOO1: 9.7 ± 0.4